Computed reactions and their energies (gas phase, electronic energies; products apart; from a machine-learned potential, ±0.02 eV)

reaction, reaction energy (eV)
N#CCO/C=C/CN>>C=C=NC(C=O)CN  +0.36
N#CCO/C=C/CN>>C=COCC#N.C=N  +0.93